Lowest calculated barriers found (electronic energies, gas phase; products apart; closed-shell steps only; from a machine-learned potential)

Start: C=C(CC=C=O)CSC

| product | barrier (kJ/mol) | reaction energy (kJ/mol) | kind |
|---|---|---|---|
| C=C(C)CC=C=O.C=S | 182 ± 3 | +112 ± 3 |  |
| C#CCSC.C=CC=O | 347 ± 3 | +161 ± 3 |  |

* * *

Start: C/C=C/N1CCC1O

| product | barrier (kJ/mol) | reaction energy (kJ/mol) | kind |
|---|---|---|---|
| CC/C=N\CCC=O | 150 ± 2 | -47 ± 2 |  |
| C/C=C/NCCC=O | 178 ± 3 | -41 ± 2 |  |
| C/C=C/N(C=O)CC | 285 ± 2 | -111 ± 2 |  |
| C[C@H]1CN2CC[C@H]2O1 | 308 ± 2 | -15 ± 2 |  |

* * *

Start: C=CCCN=C(C)C

| product | barrier (kJ/mol) | reaction energy (kJ/mol) | kind |
|---|---|---|---|
| C=CCC(C)(C)N=C | 143 ± 2 | +16 ± 2 | [3,3] sigmatropic shift |
| C=C(C)N1CCCC1 | 248 ± 3 | -38 ± 2 |  |
| C=CCCNC(=C)C | 360 ± 2 | +11 ± 2 | [1,3] hydrogen shift |

* * *

Start: N=C=C=C=S

| product | barrier (kJ/mol) | reaction energy (kJ/mol) | kind |
|---|---|---|---|
| S=C=C1C=N1 | 261 ± 8 | +175 ± 2 |  |